Lowest calculated barriers found (gas phase, electronic energies; products apart; closed-shell steps only; from a machine-learned potential)

product, barrier, reaction energy (kJ/mol)

O=C=NC1(Cl)CCC1=O
O=C1N=C2CCC2(Cl)O1	166 ± 3	52 ± 3
Cl.O=C=NC1=CCC1=O	225 ± 3	61 ± 3
C=C(Cl)N=C=O.C=C=O	235 ± 3	95 ± 3
O=C1CCC(Cl)=NC1=O	253 ± 3	-18 ± 3
N#CO.O=C1CC=C1Cl	278 ± 3	179 ± 3
O=C1NC2(Cl)CC=C2O1	314 ± 3	70 ± 3
O=C=N[C@]1(Cl)C[C@H]1C=O	330 ± 3	45 ± 3
O=C=NC1(Cl)CC=C1O	343 ± 3	54 ± 3


C[C@H]1C=C[C@@]2(C)N[C@@H]1C2=S
C[C@H]1C=C[C@@]2(C)N[C@@H]1[C]S2	151 ± 9	75 ± 3
CC1=C[C@H]2S[C][C@@H](N1)[C@H]2C	177 ± 9	62 ± 3
C[C@H]1C=C[C@]2(C)[C]S[C@H]1N2	192 ± 9	75 ± 3
CC/C=C\C1(C)[NH+]=C=C1[S-]	306 ± 3	216 ± 3
C=C[C@H](C)[C@@H]1N=C(C)C1=S	316 ± 9	39 ± 3


O=NC(=O)C(F)=S
O=C=C(F)SN=O	56 ± 9	21 ± 9
O=NC(=S)C(=O)F	155 ± 9	-40 ± 9
O=NC12O[S+]1[C-]2F	198 ± 9	130 ± 9


ClC1=C[SiH2]NC1
Clc1c[nH][siH]c1.[H][H]	246 ± 2	177 ± 2
ClC1C=C[SiH2]N1	258 ± 2	-9 ± 2
C=C(Cl)CN=[SiH2]	342 ± 2	197 ± 2


CNNC(C)(N)O
CN/N=C(/C)N.O	148 ± 2	11 ± 2
CNNC(C)=N.O	182 ± 2	28 ± 2
CNNC(C)=O.N	183 ± 2	-16 ± 2
CN/N=C(/C)O.N	222 ± 2	12 ± 2


CC#CSC1=C(CO)C1
C/C=[C-]/[S+]=C1/C/C1=C/O	165 ± 3	95 ± 3
CC(=C=S)CC#CCO	178 ± 3	-115 ± 3
CC1[C]SC2=C(CO1)C2	263 ± 3	121 ± 3
C#CC.OCC1=CC1=S	275 ± 3	54 ± 3